Substituent effects on [R]CC(=O)O with hydrogen chloride (addition), calculated (gas phase, no zero-point energy; relative to separate molecules; lowest routes found; machine-learned potential, ±0.6 kcal/mol)

R = acetamido: CC(=O)NCC(=O)O.Cl → CC(=O)NCC(O)(O)Cl

barrier, kcal/mol
CC(=O)NCC(=O)O.Cl → CC(=O)NCC(O)(O)Cl: 21
Cl.NCC(=O)O → NCC(O)(O)Cl: 23
Cl.O=C(O)CC1CC1 → OC(O)(Cl)CC1CC1: 23
COc1ccc(CC(=O)O)cc1.Cl → COc1ccc(CC(O)(O)Cl)cc1: 24
Cl.O=C(O)Cc1ccco1 → OC(O)(Cl)Cc1ccco1: 24
CC(C)(C)CC(=O)O.Cl → CC(C)(C)CC(O)(O)Cl: 24
CC(=O)O.Cl → CC(O)(O)Cl: 24
CC(C)CC(=O)O.Cl → CC(C)CC(O)(O)Cl: 25
COCC(=O)O.Cl → COCC(O)(O)Cl: 25
C=C(C)CC(=O)O.Cl → C=C(C)CC(O)(O)Cl: 25
Cl.O=C(O)CBr → OC(O)(Cl)CBr: 27
Cl.O=C(O)C[SiH3] → OC(O)(Cl)C[SiH3]: 27
Cl.O=C(O)CC(F)F → OC(O)(Cl)CC(F)F: 28
Cl.O=C(O)COC(F)(F)F → OC(O)(Cl)COC(F)(F)F: 28